Calculated reactions and barriers (gas phase, electronic energies; products apart; from a machine-learned potential)

CC1=C[O:1][CH:2]([CH3:3])N([SiH3])C1=S → C/C(=C/[OH:1])C(=S)N([SiH3])[CH:2]=[CH2:3] (rearrangement): broken O1–C2, C3–H4; formed O1–H4; barrier 51.4 ± 0.7 kcal/mol; reaction energy 22.2 ± 0.7 kcal/mol

CC1=[CH:1]OC(C)N([SiH3:2])C1=[S:3] → CC1=C([SH:3])N2[C@H](C)O[C@@H:1]1[SiH2:2]2 (rearrangement): broken Si2–H4; formed C1–Si2, S3–H4; barrier 62.0 ± 2.1 kcal/mol; reaction energy 26.6 ± 0.7 kcal/mol

C[C:1]1=C[O:2][CH:3]([CH3:4])N([SiH3])C1=S → C[CH:1](C=[O:2])C(=S)N([SiH3])[CH:3]=[CH2:4] (rearrangement): broken O2–C3, C4–H5; formed C1–H5; barrier 62.9 ± 0.7 kcal/mol; reaction energy 17.8 ± 0.7 kcal/mol

CC1=CO[CH:1](C)[N:2]([SiH3:3])[C:4]1=[S:5] → CC1=CO[C:1](C)=[N:2][CH:4]1[S:5][SiH3:3] (rearrangement): broken C1–H6, N2–Si3; formed Si3–S5, C4–H6; barrier 73.2 ± 0.7 kcal/mol; reaction energy 6.4 ± 0.7 kcal/mol


C=CC(=O)[C@@](C)(N)[C@H:1]([CH3:2])[Cl:3] → C=CC(=O)C(C)(N)[CH:1]=[CH2:2].[ClH:3] (loss of hydrogen chloride): broken C1–Cl3, C2–H4; formed Cl3–H4; barrier 54.4 ± 0.7 kcal/mol; reaction energy 21.3 ± 0.7 kcal/mol

C[C@H](Cl)[C@@:3](C)([C:2](=O)C=[CH2:1])[NH2:4] → CC(Cl)[C:3](C)=[NH:4].O=[C:2]=C[CH3:1] (fragmentation): broken C2–C3, N4–H5; formed C1–H5; barrier 58.5 ± 0.7 kcal/mol; reaction energy 21.2 ± 0.7 kcal/mol

C=CC(=O)[C@@](C)([NH2:1])[C@H:2](C)Cl → C=CC(=O)C(C)([NH3+:1])[C-:2](C)Cl ([1,3] hydrogen shift): broken C2–H3; formed N1–H3; barrier 62.9 ± 0.7 kcal/mol; reaction energy 57.8 ± 0.7 kcal/mol

C=C[C:1]([C@](C)([C@H](C)Cl)[NH2:3])=[O:2] → C=C[C@:1]1([OH:2])[C@](C)([C@H](C)Cl)[NH:3]1 (rearrangement): broken N3–H4; formed C1–N3, O2–H4; barrier 65.4 ± 0.8 kcal/mol; reaction energy 19.5 ± 0.7 kcal/mol